Reactions found by calculation (gas phase, electronic energies; products apart; ±2 kJ/mol)

CO[CH2:1][CH2:2][O:3]C=[S:4]>>C(=[O:3])[SH:4].CO[CH:1]=[CH2:2]
broken C1-H5, C2-O3; formed S4-H5
reaction energy 41 kJ/mol; barrier 202 kJ/mol

CO[CH2:1][CH2:2][O:3]C=S>>CO[CH:1]=[CH2:2].S=C[OH:3]
broken C1-H4, C2-O3; formed O3-H4
reaction energy 45 kJ/mol; barrier 282 kJ/mol

CO[CH2:1][CH2:2][O:3]C=S>>CO[CH:1]([CH3:2])[O:3]C=S
broken C1-H4, C2-O3; formed C1-O3, C2-H4
reaction energy -38 kJ/mol; barrier 283 kJ/mol

S=[CH:3][O:2]CCO[CH3:1]>>S=[CH:3][CH2:1]OCC[OH:2]
broken C1-H4, O2-C3; formed C1-C3, O2-H4
reaction energy 21 kJ/mol; barrier 420 kJ/mol

CC(=[CH2:1])[S:2][C:3](=O)[OH:4]>>CC([CH3:1])=[S:2].O=[C:3]=[O:4]
broken S2-C3, O4-H5; formed C1-H5
reaction energy -43 kJ/mol; barrier 134 kJ/mol

C=C(C)[S:1][C:2](=O)[OH:3]>>C=C(C)[SH:1].O=[C:2]=[O:3]
broken S1-C2, O3-H4; formed S1-H4
reaction energy -24 kJ/mol; barrier 170 kJ/mol

CC(=[CH2:1])[S:2][C:3](=O)O>>CC([CH2:1][C:3](=O)O)=[S:2]
broken S2-C3; formed C1-C3
reaction energy -12 kJ/mol; barrier 237 kJ/mol

C[C:2](=[CH2:1])[S:3]C(O)=[O:4]>>C[C:2]#[CH:1].OC(=[S:3])[OH:4]
broken C1-H5, C2-S3; formed O4-H5
reaction energy 170 kJ/mol; barrier 260 kJ/mol

C=[C:1]([CH3:2])[S:3]C(O)=[O:4]>>C=[C:1]=[CH2:2].OC(=[S:3])[OH:4]
broken C1-S3, C2-H5; formed O4-H5
reaction energy 176 kJ/mol; barrier 270 kJ/mol

C[C:2](S[C:3](O)=[O:4])=[CH2:1]>>C[C@:2]12S[C@@:3]1(O)[O:4][CH2:1]2
formed C1-O4, C2-C3
reaction energy 170 kJ/mol; barrier 328 kJ/mol